Calculated start, saddle point and product (electronic energies, gas phase; machine-learned potential, ±2 kJ/mol)

COC(C)(O)C(F)F → CC(=O)C(F)F.CO (loss of methanol)

Reactant (Å):
C -0.290 -0.261 -0.154
O -1.066 -1.057 0.704
O 1.078 -0.473 0.062
C 1.580 0.032 1.291
C -0.747 1.168 0.026
C -0.483 -0.735 -1.595
F -1.795 -0.695 -1.924
F 0.171 0.081 -2.453
H -0.742 -1.960 0.638
H 2.569 -0.398 1.412
H 0.947 -0.266 2.126
H 1.662 1.119 1.263
H -1.773 1.262 -0.318
H -0.112 1.836 -0.550
H -0.713 1.436 1.078
H -0.117 -1.753 -1.734

Transition state (Å), 185 kJ/mol above it:
C -0.651 -0.401 -0.141
O -1.172 -1.409 0.516
O 0.899 -0.833 0.272
C 1.709 0.020 1.080
C -0.959 1.003 0.299
C -0.574 -0.583 -1.652
F -1.803 -0.356 -2.172
F 0.269 0.325 -2.207
H 0.131 -1.537 0.768
H 2.602 -0.536 1.349
H 1.179 0.327 1.980
H 1.986 0.891 0.492
H -1.970 1.221 -0.040
H -0.283 1.733 -0.139
H -0.943 1.058 1.383
H -0.250 -1.587 -1.916

Product (Å), at 39 kJ/mol:
C -1.423 -0.373 -0.050
O -1.603 -1.406 0.548
O 1.246 -0.644 0.478
C 2.581 -0.190 0.638
C -1.717 0.990 0.493
C -0.908 -0.445 -1.488
F -1.994 -0.488 -2.307
F -0.212 0.667 -1.814
H 1.029 -1.244 1.193
H 3.291 -1.018 0.654
H 2.700 0.401 1.547
H 2.800 0.440 -0.218
H -2.336 1.548 -0.209
H -0.778 1.531 0.604
H -2.213 0.897 1.454
H -0.294 -1.325 -1.654

Changing bonds at start, saddle and product (Å; atoms numbered as listed): C1–O3 1.40, 1.66, 2.74; O2–H9 0.96, 1.33, 2.71; O3–H9 2.42, 1.15, 0.96